Calculated reactions, lowest barriers found (gas phase, electronic energies; products apart; closed-shell steps only; from a machine-learned potential, ±3 kJ/mol)

C/C=C/CCCl

| product | barrier (kJ/mol) | reaction energy (kJ/mol) | kind |
|---|---|---|---|
| C=C/C=C/C.Cl | 253 | 62 | loss of hydrogen chloride |
| C=C/C=C\CCl.[H][H] | 392 | 149 | loss of hydrogen |

CNC(=O)O[C@@H]1[SiH2][C@@H]1C

| product | barrier (kJ/mol) | reaction energy (kJ/mol) | kind |
|---|---|---|---|
| C/C=C\[SiH2]OC(=O)NC | 87 | -234 |  |
| C/N=C(/O)O[C@@H]1[SiH2][C@@H]1C | 211 | 84 | [1,3] hydrogen shift |
| CN=C=O.C[C@H]1[SiH2][C@H]1O | 225 | 104 |  |
| CN[C@@H]1O[C@H]2[C@@H](C)[Si@H]2O1 | 225 | -12 |  |